Calculated reaction energies (gas phase, no zero-point energy; relative to separate molecules; machine-learned potential, ±3 kJ/mol)

product, reaction energy (kJ/mol)

# O=[S+]/C=C1C=C/1[O-].S/C=N/OCCl
O=C=CC1=CSOC(S)N1OCCl	-172

# C=CC1(C)CCNOC1=O
C=CC1(C)CC[NH+]([O-])C1=O	+92
C=CC(C)(CC=N)C(=O)O	-146